Lowest calculated barriers found (gas phase, no zero-point energy; relative to separate molecules; machine-learned potential, ±1 kcal/mol)

# CC1C=CN2C=C1O2.NC1CCC=N1
  C[C@@H]1C2=CN(C[C@H]1[C@H]1CCC(N)=N1)O2   activation energy 32.6 kcal/mol, ΔE -42.2 kcal/mol